Isomers by computed energy, kJ/mol (gas phase, no zero-point energy; best shapes found; from a machine-learned potential, ±3 kJ/mol)

C[C@@H]1C[C@H](O)[C@](C)(N)O1  0
CC(=O)C[C@H](O)[C@@H](C)N  10
CN[C@H]1O[C@H](C)C[C@@H]1O  59
C[C@@H]1C[C@H](O)[C@@H](C)NO1  159
CCNOC(C)CC=O  213
C/C=C/[C@H](O)[C@@H](C)NO  217
C=CC[C@H](O)[C@@H](C)NO  231

---

CC(=C\O)/C(C)=C/S  0
C/C(C=S)=C(\C)CO  8
CC1=C(C)[C@@H](S)[C@@H]1O  19

---

CC1CCOCN1CO  0
CC1CCOCN(O)C1  132
C=CC(C)CN(O)CO  161
COCCC(C)CN=O  219

---

C=C(C)C(O)(Cl)CC  0
C=C(CC)C(C)(O)Cl  2
CC[C@@]1(Cl)C[C@@]1(C)O  45

---

C=C=C(CC)C(=O)CBr  0
C#C/C(CC)=C(\O)CBr  36
C#C/C(CC)=C(/O)CBr  38
C=C1OC(CBr)=C1CC  60

---

COC(O)C(=S)C(=O)Cl  0
CO[C@@]1(C(=O)Cl)S[C@@H]1O  1
COC(S)(C=O)C(=O)Cl  2
CO/C(SC=O)=C(/O)Cl  37

---

CC1CCC(C(=O)C=O)=N1  0
C=CCCOC(C#N)C=O  103
C=CC(C)N=C=C(O)C=O  138
CC1CCOC2=COC2=N1  166
CC1CCOC(C=O)=C=N1  173
C/C=C/COC(=C=N)C=O  180

---

C/C(C#N)=C1\CCO[SiH]1N  0
CC1=C2CCO[SiH]2NC1=N  22
C[C@@]1(C#N)[C@H]2CCO[Si@]21N  72
C/C(C#N)=C(\CC=O)[SiH2]N  166
CC(=C=N)[C@@]12CCO[Si@@H]1N2  265

---

N[C@@H]1C[SiH2]C[C@H](F)C1  0
CC(F)C[SiH2]CC=N  54
C[SiH2]CC(F)CC=N  60
C=C(F)CC(N)C[SiH3]  115
C[C@H](F)C[C@H](N)C=[SiH2]  197

---

C=C=C(N)C1(Br)N=C(C)CN1  0
C=C=C(N)/C(Br)=N/CC(C)=N  31
C=C1C(=N)C1(Br)NCC(C)=N  132